Calculated barriers (gas phase, no zero-point energy; relative to separate molecules; closed-shell steps only; machine-learned potential, ±3 kJ/mol)

Start: BC1=CCO1.CC(O)PN
1. [BH3-]C1=[O+]C[C@@H]1P(N)[C@@H](C)O; Ea = 99 kJ/mol


Start: CCOC(C)(C)C#CF
1. CC(C)=C=CF.CC=O; Ea = 158 kJ/mol
2. CCOC(F)=C=C(C)C; Ea = 211 kJ/mol
3. C=O.CC(C)=C=C(C)F; Ea = 324 kJ/mol


Start: C=CN(CCl)C1(C)CC1
1. C/C=N/CCl.CC1=CC1; Ea = 289 kJ/mol
2. C/C=N\CCl.C=C1CC1; Ea = 311 kJ/mol
3. [CH-]=C[NH+](CCl)C1(C)CC1; Ea = 325 kJ/mol
4. C=C[NH+](CCl)C1(C)[CH-]C1; Ea = 353 kJ/mol
5. C[C@@]12C[C@@H]1CCN2CCl; Ea = 456 kJ/mol


Start: CC(O)/C=C/S.CC1(CF)CC1
1. C[C@@H](O)C[C@H](S)CC1(CF)CC1; Ea = 382 kJ/mol